Computed reactions, easiest found (gas phase, electronic energies; reactants and products apart; closed-shell steps only; machine-learned potential)

reactant: CC1ONC(=O)C1(C)C
product: CC1ON=C(O)C1(C)C
barrier: 2.30 ± 0.03 eV
reaction energy: +0.21 ± 0.03 eV

reactant: CC1ONC(=O)C1(C)C
product: CC1[OH+]N=C([O-])C1(C)C
barrier: 2.40 ± 0.03 eV
reaction energy: +1.78 ± 0.03 eV

reactant: CC1ONC(=O)C1(C)C
product: CC(C)(C)C=O.N=C=O
barrier: 2.73 ± 0.09 eV
reaction energy: -0.91 ± 0.03 eV

reactant: CC1ONC(=O)C1(C)C
product: CC(C)C(C)ON=C=O
barrier: 3.70 ± 0.09 eV
reaction energy: +0.96 ± 0.03 eV

reactant: CC1ONC(=O)C1(C)C
product: CC1(C)C(=O)C1(C)ON
barrier: 3.84 ± 0.03 eV
reaction energy: +2.34 ± 0.03 eV

* * *

reactant: CC(=N)C1=CC(C)C1
product: C=C(/C=C/C)C(C)=N
barrier: 1.51 ± 0.02 eV
reaction energy: -0.24 ± 0.02 eV

reactant: CC(=N)C1=CC(C)C1
product: C=C(N)C1=CC(C)C1
barrier: 2.93 ± 0.02 eV
reaction energy: +0.15 ± 0.02 eV

reactant: CC(=N)C1=CC(C)C1
product: C/C(N)=C1\C[C@H]2C[C@@H]12
barrier: 3.31 ± 0.03 eV
reaction energy: +0.59 ± 0.02 eV

reactant: CC(=N)C1=CC(C)C1
product: C.CC1C=C(C#N)C1
barrier: 4.41 ± 0.03 eV
reaction energy: +0.29 ± 0.02 eV

* * *

reactant: C=C=C(C)C(CN)N=C
product: CC#CCC/N=C/CN
barrier: 1.32 ± 0.03 eV
reaction energy: -0.19 ± 0.03 eV

reactant: C=C=C(C)C(CN)N=C
product: C=C1CN2[C@H](CN)[C@@]12C
barrier: 1.42 ± 0.03 eV
reaction energy: +0.13 ± 0.03 eV

reactant: C=C=C(C)C(CN)N=C
product: C=C=C(C)/C=N/C.C=N
barrier: 2.28 ± 0.03 eV
reaction energy: +0.77 ± 0.03 eV

reactant: C=C=C(C)C(CN)N=C
product: C=C=C(C)C(=C)N=C.N
barrier: 2.76 ± 0.03 eV
reaction energy: +0.45 ± 0.03 eV

reactant: C=C=C(C)C(CN)N=C
product: C=C1CNC(CN)C1=C
barrier: 2.97 ± 0.09 eV
reaction energy: -1.12 ± 0.03 eV

* * *

reactant: C[C@H]1C=CN[C@@H]1CO
product: C/C=C/[CH-]/[NH+]=C/CO
barrier: 3.04 ± 0.09 eV
reaction energy: +1.75 ± 0.03 eV

reactant: C[C@H]1C=CN[C@@H]1CO
product: C=O.CC1C=CNC1
barrier: 4.38 ± 0.02 eV
reaction energy: +0.97 ± 0.02 eV

* * *

reactant: CC(C)=C1SCC1C
product: CC1=C(C)C(C)CS1
barrier: 4.30 ± 0.02 eV
reaction energy: -0.68 ± 0.02 eV

* * *

reactant: C1NO[SiH2]1.O=C=NC(F)=S
product: O=C(/N=C(/F)[S-])[NH+]1C[SiH2]O1
barrier: -0.18 ± 0.03 eV
reaction energy: -0.49 ± 0.03 eV

reactant: C1NO[SiH2]1.O=C=NC(F)=S
product: O=CN(C(F)=S)[SiH]1CNO1
barrier: 0.65 ± 0.03 eV
reaction energy: -1.90 ± 0.03 eV

reactant: C1NO[SiH2]1.O=C=NC(F)=S
product: FC(=S)/N=C/O[SiH]1CNO1
barrier: 0.82 ± 0.03 eV
reaction energy: -1.78 ± 0.03 eV

reactant: C1NO[SiH2]1.O=C=NC(F)=S
product: O=C=N[C@H](F)S[Si@H]1CNO1
barrier: 0.89 ± 0.03 eV
reaction energy: -1.80 ± 0.03 eV